Computed reactions, easiest found (gas phase, no zero-point energy; products apart, ions in contact; closed-shell steps only; machine-learned potential)

reaction, barrier, reaction energy (kcal/mol)
C=C[C@@H](CC#N)C[C@H](C=C)B(O)O>>C=C=NC/C=C\CC(C=C)B(O)O  53.9 ± 0.9  30.6 ± 0.9
C=C[C@@H](CC#N)C[C@H](C=C)B(O)O>>C=C.C=CC(C/C=C/C#N)B(O)O  76.5 ± 0.9  24.1 ± 0.9
C=C[C@@H](CC#N)C[C@H](C=C)B(O)O>>C=C[C@@H](CC#N)C[C@@H]1CCOB1O  79.3 ± 0.9  -6.3 ± 0.9
C[C@@H]1CC[C@H](O)C[C@@H]1C>>C[C@@H]1CC=CC[C@@H]1C.O  76.3 ± 0.4  12.7 ± 0.4
C[C@@H]1CC[C@H](O)C[C@@H]1C>>CC[C@@H](C)[C@@H](C)CC=O  89.8 ± 0.4  12.2 ± 0.4
C=C[C@@H](N)C[C@H](C=C)[C@@H]1CO1>>N[C@@H]1CCCC=C([C@@H]2CO2)C1  47.7 ± 0.8  -20.8 ± 0.8
CCC(C)=C=N[SiH2]C>>C=C.CC#CN[SiH2]C  64.7 ± 0.6  39.1 ± 0.6
CCC(C)=C=N[SiH2]C>>C=C(C#N)CC.C[SiH3]  68.5 ± 0.6  20.1 ± 0.6
CCC(C)=C=N[SiH2]C>>C=C(/C=N/[SiH2]C)CC  72.2 ± 0.6  -4.4 ± 0.6
COCO/C(C)=[S+]\C>>C=C(OC[OH+]C)SC  39.4 ± 0.6  35.8 ± 0.6
COCO/C(C)=[S+]\C>>C=O.C=[O+]C(C)SC  44.4 ± 0.6  33.4 ± 0.6
COCO/C(C)=[S+]\C>>C=[O+]COC(C)SC  47.0 ± 0.6  29.5 ± 0.6
COCO/C(C)=[S+]\C>>C/[O+]=C/OC(C)SC  51.4 ± 0.6  3.4 ± 0.6
COCO/C(C)=[S+]\C>>C=O.CO/C(C)=[S+]\C  64.3 ± 0.6  5.9 ± 0.6
COCO/C(C)=[S+]\C>>C[SH+]C1(C)COCO1  64.7 ± 0.6  7.5 ± 0.6
COCO/C(C)=[S+]\C>>C=O.CC(=O)[S+](C)C  67.8 ± 0.6  4.0 ± 0.6
COCO/C(C)=[S+]\C>>C=C([OH+]COC)SC  78.3 ± 0.6  37.5 ± 0.6
CC(C)C1(C)[SiH2]C1=O>>CC(C)=C(C)C(=O)[SiH3]  29.8 ± 0.6  -19.4 ± 0.6
CC(C)C1(C)[SiH2]C1=O>>CC(=[SiH2])C(C)C.[C-]#[O+]  33.7 ± 2.1  -1.0 ± 0.6
C=CCC(Br)CCc1ccco1>>Br/C=C/Cc1ccco1.C=CC  63.6 ± 0.8  27.5 ± 0.8
C=CCC(Br)CCc1ccco1>>C=CC[C@@H](Br)[C@@H]1C[C@@]12C=CCO2  82.9 ± 0.8  28.9 ± 0.8
C=CCC(Br)CCc1ccco1>>C=C=CC(=O)CCC(Br)CC=C  94.5 ± 0.8  26.0 ± 0.8
C/N=C(\F)C1=C(C)OC1Cl>>C/N=C(F)/C(=C\Cl)C(C)=O  22.6 ± 0.7  -17.3 ± 0.7
C/N=C(\F)C1=C(C)OC1Cl>>C=C1OC(Cl)/C1=C(\F)NC  37.9 ± 0.7  10.1 ± 0.7
C=C1C=NNC1CC>>C=C.Cc1cn[nH]c1  45.9 ± 0.6  1.7 ± 0.6
C=C1C=NNC1CC>>C=C=C[N-]/[NH+]=C/CC  74.6 ± 0.7  53.5 ± 0.6
C=C1C=NNC1CC>>C=C1[C]NNC1CC  77.1 ± 0.6  38.3 ± 0.6
C=C1C=NNC1CC>>CCC1N=NC=C1C  86.9 ± 0.6  -1.6 ± 0.6
CN/C(O)=C(/C)C(C)[SiH3]>>C[NH2+]/C([O-])=C(/C)C(C)[SiH3]  38.1 ± 0.7  19.5 ± 0.6
CN/C(O)=C(/C)C(C)[SiH3]>>CN[C@@H](O)[C@]1(C)[SiH2][C@@H]1C  61.8 ± 0.7  13.7 ± 0.7
CN/C(O)=C(/C)C(C)[SiH3]>>CC/C(C)=C(/O)N(C)[SiH3]  62.7 ± 0.7  -12.2 ± 0.6
CN/C(O)=C(/C)C(C)[SiH3]>>CN=C=C(C)C(C)[SiH3].O  64.0 ± 0.6  19.8 ± 0.6
CN/C(O)=C(/C)C(C)[SiH3]>>C.C/N=C(O)/C(C)=C\[SiH3]  64.4 ± 0.7  3.8 ± 0.6
CN/C(O)=C(/C)C(C)[SiH3]>>C.C/N=C(O)\C(C)=C\[SiH3]  74.7 ± 2.1  6.5 ± 0.6
C=CCCC(C=C)CN>>NCC1CC=CCCC1  48.3 ± 0.7  -18.9 ± 0.6
C=CCCC(C=C)CN>>CC1CC=C(CN)CC1  49.3 ± 0.6  -27.0 ± 0.6
C=CCCC(C=C)CN>>C[C@@H]1CC=CC[C@H]1CN  50.1 ± 0.6  -24.4 ± 0.6
C=CCCC(C=C)CN>>C=CCCC(=C)C=C.N  66.2 ± 0.6  9.0 ± 0.6
C=CCCC(C=C)CN>>C[C@@H]1C[C@H]2CC[C@@H]1[C@@H]2N  72.9 ± 2.1  -33.4 ± 0.6
C=CCCC(C=C)CN>>C=C1[C@@H](CN)CC[C@H]1C  95.7 ± 0.6  -21.0 ± 0.6
CC[C@@H](S)CN(CN)[C@H](C)O>>CC=O.CCC(S)CNCN  40.5 ± 0.8  12.0 ± 0.8
CC[C@@H](S)CN(CN)[C@H](C)O>>CC(O)N(C)CN.CCC=S  76.0 ± 0.8  19.3 ± 0.8
CC[C@@H](S)CN(CN)[C@H](C)O>>CC.CC(O)N(CN)CC=S  79.7 ± 0.8  22.2 ± 0.8